Isomers, calculated energies in eV (electronic energies, gas phase; best shapes found)

isomer,energy
C/C(O)=C(/C)CC(=S)Br,0.00
C[C@]1(Br)CC(=S)[C@@]1(C)O,0.09 ± 0.03
C[C@]1(Br)C=C(S)[C@@]1(C)O,0.21 ± 0.03

isomer,energy
CC/C=N/C/C(=C/N)OCO,0.00
CCCN(C/C=C/N)OC=O,0.66 ± 0.03
CCCN1C/C(=C/N)OCO1,1.00 ± 0.03
C=C(CN)OCO/N=C/CC,1.34 ± 0.03
CCCN(C=C=CN)OCO,2.21 ± 0.03

isomer,energy
C[C@@]1(CS)S[C@@H]1Cl,0.00
C[C@@]1([C@@H](S)Cl)CS1,0.02 ± 0.02
S/C=C(\CS)CCl,0.10 ± 0.02
C=C(CS)C(S)Cl,0.30 ± 0.02
SC[C@@]1(Cl)C[C@H]1S,0.54 ± 0.02

isomer,energy
CS[C@@H](PBr)[C@H](C)O,0.00
CSP[C@H](C)[C@H](O)Br,0.19 ± 0.02
CSP[C@@H](Br)[C@H](C)O,0.22 ± 0.02
CSP[C@H](O)[C@@H](C)Br,0.24 ± 0.02
CS[PH](Br)=CC(C)O,0.83 ± 0.02

isomer,energy
CC1=NC(F)(CS)SC1,0.00
CC1=CSC(F)(CS)N1,0.12 ± 0.03
CC(C=S)/N=C(\F)CS,0.97 ± 0.03

isomer,energy
C=CC1=NC=C=CC1=N,0.00
C#C/C=N\C(=C=N)C=C,0.17 ± 0.09
[NH+]#CC1=CCC=C=C[N-]1,1.15 ± 0.09

isomer,energy
O=CCCCC#CN=O,0.00
O=NC1=C=CCCCO1,0.19 ± 0.03
O=NC1=C=CCCC1O,0.30 ± 0.03

isomer,energy
CNC1(C)CCOC=C1C,0.00
C=C[C@@](C)(NC)[C@H](C)C=O,0.32 ± 0.03
C=CC(C)(NC)/C(C)=C/O,0.63 ± 0.03

isomer,energy
C[C@@H]1C[C@H](O)[C@H](C)C1=O,0.00
C/C(C=O)=C(/O)C(C)C,0.22 ± 0.02
CC(C)C(=O)C(C)C=O,0.38 ± 0.02
C/C(=C\O)C(=O)C(C)C,0.46 ± 0.02
CC(C)=C1O[C@@H](O)[C@@H]1C,1.17 ± 0.02

isomer,energy
O=C=C1CC(Cl)[SiH2]1,0.00
O=CC1=[SiH]C(Cl)C1,1.06 ± 0.02
O=CC1CC(Cl)=[SiH]1,1.14 ± 0.02
[O+]#C[C@@H]1C[C@@H](Cl)[SiH-]1,1.20 ± 0.02